Easiest calculated reactions found for C#CC(C)Cl, by partner (gas phase, no zero-point energy; relative to the pair in contact; products in contact; ±2 kJ/mol)

- methoxide → CO.[CH-]=C=C(C)Cl (barrier 2 kJ/mol, reaction energy -15 kJ/mol)
- cyanomethanide → CC#N.[C-]#CC(C)Cl (barrier 27 kJ/mol, reaction energy -29 kJ/mol)
- borohydride → B.C=[C-]C(C)Cl (barrier 79 kJ/mol, reaction energy 73 kJ/mol)
- methaniminium → CC(Cl)=C=CC[NH3+] (barrier 87 kJ/mol, reaction energy -84 kJ/mol)
- chloride → CC=C=CCl.[Cl-] (barrier 100 kJ/mol, reaction energy 1 kJ/mol)